Computed reactions, easiest found (gas phase, no zero-point energy; products apart; ±2 kJ/mol)

{"reactant": "CCC([SiH3])C(=O)OC", "reactions_kj_mol": [{"product": "CC/C=C(\\OC)O[SiH3]", "reaction_energy": 29, "barrier": 144, "type": "[1,3] shift of a group"}, {"product": "CCC=C=O.CO[SiH3]", "reaction_energy": 85, "barrier": 172}, {"product": "CCC(C=O)[SiH2]OC", "reaction_energy": -51, "barrier": 278}, {"product": "CC/C([SiH3])=C(/O)OC", "reaction_energy": 103, "barrier": 282, "type": "[1,3] hydrogen shift"}, {"product": "C=C.CO/C(O)=C/[SiH3]", "reaction_energy": 198, "barrier": 290, "type": "loss of ethylene"}, {"product": "CCC([SiH3])=C=O.CO", "reaction_energy": 146, "barrier": 301, "type": "loss of methanol"}]}

{"reactant": "CO[C@]1(C)C(C)=C(C)C[C@@H]1C", "reactions_kj_mol": [{"product": "C=O.CC1=C(C)[C@@H](C)C[C@@H]1C", "reaction_energy": 54, "barrier": 194, "type": "loss of formaldehyde"}, {"product": "CC1=CC(C)C(C)=C1C.CO", "reaction_energy": 58, "barrier": 239, "type": "loss of methanol"}, {"product": "C=C1CC(C)C(C)=C1C.CO", "reaction_energy": 60, "barrier": 317, "type": "loss of methanol"}]}

{"reactant": "B[C@](C)(N)[C@@H](CC)CNO", "reactions_kj_mol": [{"product": "[BH3-]CC(=[NH2+])C(CC)CNO", "reaction_energy": 23, "barrier": 79}]}